Loss of hydrogen cyanide, calculated barrier and reaction energy (electronic energies, gas phase; products apart; closed-shell steps only; machine-learned potential, ±0.5 kcal/mol)

barrier, reaction energy in kcal/mol
CC=C=CNC=N | C#N.CC=C=CN | 68.5 | 15.7
C=NC/C=N/O | C#N.C=CNO | 51.6 | 13.1
C=N[C@@](F)(C=N)[C@H](C)N | C#N.CC(N)/C(F)=C/N | 53.7 | 8.7
N=COCC=O | C#N.O=CCO | 65.4 | 10.4
C=N[C@@](F)(C=N)[C@H](C)N | C#N.CC(N)/C(F)=C\N | 52.8 | 10.9